Calculated reactions (gas phase, electronic energies; relative to separate molecules; closed-shell steps only)

From O=C1C(O)=CP2CC1(F)C2
  O=C1[C@H]2P3CC(F)(C3)[C@@]12O   activation energy 42.1 ± 0.7 kcal/mol
  O=C1CP2CC(F)(C2)C1=O   activation energy 70.5 ± 0.7 kcal/mol
  C=C1CP(F)C=C(O)C1=O   activation energy 75.8 ± 0.7 kcal/mol
  CC1(F)CP=C=C(O)C1=O   activation energy 114.6 ± 0.8 kcal/mol

---

From CC(=S)OC1(OCBr)C=N1
  CC(=O)SC1N=C1OCBr   activation energy 10.1 ± 0.8 kcal/mol
  CC(=S)OC1(Br)C=NCO1   activation energy 46.3 ± 0.7 kcal/mol
  CC(=S)OC1=NC1.O=CBr   activation energy 53.7 ± 0.8 kcal/mol

---

From C=C(OC)C(CS)=C(C)C
  COC1=C(CS)C(C)(C)C1   activation energy 42.9 ± 0.7 kcal/mol
  C=S.COC(C)=C=C(C)C   activation energy 51.4 ± 0.7 kcal/mol
  C=[O+][C-](C)C(CS)=C(C)C   activation energy 78.9 ± 2.1 kcal/mol

---

From COC[N+]12[BH2-]C1(C)N2
  COCN1[BH2-]C(C)=[NH+]1   activation energy 23.4 ± 0.6 kcal/mol
  BN(COC)C(C)=N   activation energy 25.9 ± 0.6 kcal/mol

---

From NC1CC(C=O)=C1CO
  C=C(C=O)/C(=C/N)CO   activation energy 23.6 ± 0.6 kcal/mol
  N[C@H]1CC2=C1CO[C@@H]2O   activation energy 53.0 ± 0.7 kcal/mol
  O=C[C@H]1C[C@@H]2N[C@]12CO   activation energy 66.8 ± 0.6 kcal/mol
  N.O=C=C1CC=C1CO   activation energy 76.0 ± 0.6 kcal/mol
  C/C(C=O)=C(\C=N)CO   activation energy 89.4 ± 0.6 kcal/mol
  C=O.NC1C=C(C=O)C1   activation energy 98.3 ± 0.7 kcal/mol

---

From C=NNCCF.SC1=CSCN1
  FCCNNCC1SCNC1=S   activation energy 10.8 ± 0.8 kcal/mol

---

From C=CSC(O)(CN)ON
  CC=S.NCC(=O)ON   activation energy 30.1 ± 0.6 kcal/mol
  C=CS.NCC(=O)ON   activation energy 38.1 ± 0.6 kcal/mol
  C[C@H]1NO[C@@](O)(CN)S1   activation energy 58.9 ± 0.7 kcal/mol

---

From N[C@H]1NCC(N)(N)[C@@H]1F
  F.N=C1CN[C@H](N)[C@@H]1N   activation energy 53.8 ± 0.6 kcal/mol
  N.NC1(N)CN=CC1F   activation energy 55.3 ± 0.6 kcal/mol
  N=CC(F)C(N)(N)CN   activation energy 58.0 ± 0.6 kcal/mol
  N.N=C1CN[C@H](N)[C@H]1F   activation energy 59.9 ± 0.6 kcal/mol
  F.NC1=CC(N)(N)CN1   activation energy 62.0 ± 0.6 kcal/mol
  N.NC1(N)CNC=C1F   activation energy 72.8 ± 0.6 kcal/mol
  N.NC1=CN[C@H](N)[C@H]1F   activation energy 78.7 ± 0.7 kcal/mol

---

From CS/C(C)=N\C(C)=C=O
  CC1=NC(C)(C)C(=O)S1   activation energy 28.2 ± 0.6 kcal/mol
  CC1=NC(C)(C=O)CS1   activation energy 48.3 ± 0.6 kcal/mol
  [CH2-][S+]1C(=O)C(C)N=C1C   activation energy 53.7 ± 0.7 kcal/mol
  [CH2-][S+]1C(=O)C(C)=NC1C   activation energy 56.8 ± 0.6 kcal/mol
  C=C(/N=C(/C)C=O)SC   activation energy 63.3 ± 2.2 kcal/mol

---

From CN1CC(=S)CC1=O
  CN1CC(S)=CC1=O   activation energy 61.2 ± 0.6 kcal/mol
  CN1C=C(S)CC1=O   activation energy 62.5 ± 0.6 kcal/mol
  C[NH+]1CC(=S)C=C1[O-]   activation energy 66.0 ± 0.6 kcal/mol
  COC1=NCC(=S)C1   activation energy 76.3 ± 0.6 kcal/mol
  C=C1C/C(=N/C)OS1   activation energy 76.8 ± 2.1 kcal/mol

---

From CCOC(C)(Cl)OC
  C=C.COC(C)(O)Cl   activation energy 56.5 ± 0.6 kcal/mol
  CCOC(C)=O.CCl   activation energy 61.0 ± 0.6 kcal/mol
  C=C(Cl)OCC.CO   activation energy 72.4 ± 0.6 kcal/mol
  CC(=O)Cl.CCOC   activation energy 73.7 ± 0.6 kcal/mol
  C.CC(=O)Cl.CC=O   activation energy 83.4 ± 0.6 kcal/mol
  CC=O.COC(C)Cl   activation energy 91.2 ± 0.6 kcal/mol
  C=O.CCOC(C)Cl   activation energy 91.8 ± 0.6 kcal/mol

---

From C=C1NCOC1OC
  C=O.CC1=COCN1   activation energy 52.4 ± 0.6 kcal/mol
  C=O.COC1CC1=N   activation energy 69.4 ± 0.6 kcal/mol
  C=NC(=C)C(O)OC   activation energy 71.0 ± 0.6 kcal/mol
  COC1OCN=C1C   activation energy 72.0 ± 0.6 kcal/mol
  C=C(C=O)NCOC   activation energy 80.1 ± 0.6 kcal/mol